Lowest calculated barriers found (gas phase, electronic energies; ±0.4 kcal/mol)

# C=C(CC[O-])C(=O)OC
→ CO/C([O-])=C1\CCOC1: ΔE -11.1 kcal/mol   activation energy 9.7 kcal/mol
→ [CH-]=C(CCO)C(=O)OC: ΔE +7.0 kcal/mol   activation energy 10.5 kcal/mol
→ C=C([CH-]CO)C(=O)OC: ΔE +0.9 kcal/mol   activation energy 29.9 kcal/mol
→ C=C(C[CH-]O)C(=O)OC: ΔE +32.0 kcal/mol   activation energy 59.3 kcal/mol